Computed activation energies (electronic energies, gas phase; from a machine-learned potential, ±0.6 kcal/mol)

reactant: C[C@@H](O)[C@@H:1]1C(F)=C[CH2:2]1
product: CC(O)/[CH:1]=C(\F)C=[CH2:2]
bonds: broken C1–C2
barrier: 35.8 kcal/mol

reactant: C[C@@H](O)[C@@H:1]1C(F)=C[CH2:2]1
product: CC(O)/[CH:1]=C(/F)C=[CH2:2]
bonds: broken C1–C2
barrier: 39.4 kcal/mol

reactant: C[C@@H:1]([OH:2])[C@H:3]1C[CH:4]=C1F
product: C[CH:1]=[O:2].FC1=[CH:3]C[CH2:4]1
bonds: broken C1–C3, O2–H5; formed C4–H5
barrier: 45.9 kcal/mol

reactant: C[C@H]([C@H]1C[CH:2]=[C:3]1F)[OH:1]
product: C[C@@H]1[C@H]2C[CH2:2][C@@:3]2(F)[O:1]1
bonds: broken O1–H4; formed O1–C3, C2–H4
barrier: 67.4 kcal/mol

reactant: C[C@@H:1]([OH:2])[C@H:3]1CC=C1F
product: C/[CH:1]=[C:3]1\CC=C1F.[OH2:2]
bonds: broken C1–O2, C3–H4; formed O2–H4
barrier: 71.8 kcal/mol

reactant: FC1=CC[C@H]1[C@H:2]([CH3:1])[OH:3]
product: FC1=CCC1[CH:2]=[O:3].[CH4:1]
bonds: broken C1–C2, O3–H4; formed C1–H4
barrier: 92.3 kcal/mol